Calculated reaction energies (gas phase, no zero-point energy; products apart; closed-shell steps only; machine-learned potential, ±2 kJ/mol)

CC1CCC[SiH2]CS1
1. C[C@@H]1CCC[Si@H](C)S1; ΔE = -127 kJ/mol
2. C[C@@H]1CCC[Si@@H](C)S1; ΔE = -126 kJ/mol
3. C/C=C/CC[SiH2]CS; ΔE = 72 kJ/mol
4. C=CCC(C)SC[SiH3]; ΔE = 109 kJ/mol
5. CCCC(C)SC=[SiH2]; ΔE = 172 kJ/mol


C=CC(N)([SiH2]C)[SiH2]N
1. C/C=C(\N)[SiH2]C.N=[SiH2]; ΔE = 191 kJ/mol
2. C=CC([NH3+])([SiH-]N)[SiH2]C; ΔE = 179 kJ/mol
3. C/C=C(\N)[SiH2]N.C=[SiH2]; ΔE = 188 kJ/mol
4. C=[C-]C([NH3+])([SiH2]C)[SiH2]N; ΔE = 276 kJ/mol
5. C[SiH2]C1(N)CCN[SiH2]1; ΔE = -19 kJ/mol
6. C=C.C[SiH2]C(=N)[SiH2]N; ΔE = 106 kJ/mol


C/C(O)=C(/F)C(N)=S
1. CC1(O)SC(N)=C1F; ΔE = 86 kJ/mol
2. C=C(O)/C(F)=C(/N)S; ΔE = 82 kJ/mol
3. C/C(O)=C(/F)C(=N)S; ΔE = 58 kJ/mol
4. CC1(O)[NH2+]C([S-])=C1F; ΔE = 171 kJ/mol
5. C[C@@H](O)[C@@]1(F)SC1=N; ΔE = 105 kJ/mol
6. C.NC(=S)C(F)=C=O; ΔE = 110 kJ/mol


Cc1ccc(C2CCCO2)cc1
1. Cc1ccc(/C=C/CCO)cc1; ΔE = 32 kJ/mol


CP[C@@H](C)[C@@](N)(Cl)CCN=O
1. CPC(C)C(=N)CCN=O.Cl; ΔE = 62 kJ/mol
2. CP/C(C)=C(\N)CCN=O.Cl; ΔE = 63 kJ/mol
3. CP[C@@H](C)[C@@](N)(Cl)C/C=N/O; ΔE = -74 kJ/mol
4. CP/C(C)=C(/N)CCN=O.Cl; ΔE = 57 kJ/mol
5. CPC(C)/C(N)=C\CN=O.Cl; ΔE = 76 kJ/mol
6. CCPC.N=C(Cl)CCN=O; ΔE = 78 kJ/mol


FC[C@@H]1[SiH2]NCC[C@H]1F
1. C=CC(F)CCN[SiH2]F; ΔE = -121 kJ/mol
2. F.FCC1=CCCN[SiH2]1; ΔE = 59 kJ/mol
3. C=C1[SiH2]NCCC1F.F; ΔE = 54 kJ/mol
4. F.FCC1C=CCN[SiH2]1; ΔE = 63 kJ/mol
5. C=C[C@@H](F)[C@H](CF)[SiH2]N; ΔE = 49 kJ/mol
6. F/C=C/C(F)CCN[SiH3]; ΔE = 123 kJ/mol
7. FCCC(F)CCN=[SiH2]; ΔE = 194 kJ/mol